Calculated reactions, lowest barriers found (electronic energies, gas phase; reactants and products apart; closed-shell steps only)

reaction, barrier, reaction energy (kcal/mol)
CB[C@@H]1[C@@H](Cl)[C@]1(C)N>>CB/C=C/C(C)(N)Cl,18.9 ± 0.6,-12.4 ± 0.6
CB[C@@H]1[C@@H](Cl)[C@]1(C)N>>CBC1=CC1(C)N.Cl,70.3 ± 0.6,36.1 ± 0.6
O=C(CCl)C(=O)c1ccccc1>>OC1(c2ccccc2)O/C1=C/Cl,52.1 ± 0.9,36.7 ± 0.8
O=C(CCl)C(=O)c1ccccc1>>O=C(CCl)c1ccccc1.[C-]#[O+],59.1 ± 0.8,0.3 ± 0.8
CC=C=O.CN=[N+]=[N-]>>C/C=C1\ON=NN1C,17.5 ± 0.7,-4.4 ± 0.6
CC=C=O.CN=[N+]=[N-]>>CC1N=NN(C)C1=O,21.4 ± 0.6,-47.2 ± 0.6
CC=C=O.CN=[N+]=[N-]>>C/C=C1/N=NN(C)O1,28.8 ± 0.7,6.8 ± 0.6
CC=C=O.CN=[N+]=[N-]>>CC1C(=O)N=NN1C,30.6 ± 0.6,-37.3 ± 0.6
C=CCC(=C=O)Cc1ccccc1>>O=C=C1C=CC[C@@H]2C=CC=C[C@H]2C1,66.6 ± 0.6,15.5 ± 0.5
C=CO.O=C=CCc1ccc(F)cc1>>C=CO/C(O)=C/Cc1ccc(F)cc1,35.3 ± 1.0,-12.4 ± 1.0
Br.O=C=CCC1CO1>>O=C(Br)CCC1CO1,9.7 ± 0.6,-30.8 ± 0.6
Br.O=C=CCC1CO1>>BrCCC1CO1.[C-]#[O+],30.4 ± 0.6,-20.3 ± 0.6
Br.O=C=CCC1CO1>>O/C(Br)=C/CC1CO1,33.5 ± 0.6,-10.7 ± 0.6
Br.O=C=CCC1CO1>>O/C(Br)=C\CC1CO1,34.7 ± 0.6,-11.2 ± 0.6
F.O=C=CCc1ccccc1>>O=C(F)CCc1ccccc1,29.6 ± 0.8,-33.0 ± 0.8
F.O=C=CCc1ccccc1>>O=C=CCC1(F)C=CC=CC1,58.0 ± 0.8,18.5 ± 0.8
F.O=C=CCc1ccccc1>>O=C=CCC1=CC=CCC1F,61.0 ± 0.8,19.9 ± 0.8
F.O=C=CCc1ccccc1>>O=C=CCC1=CC=CC(F)C1,61.9 ± 0.8,19.7 ± 0.8
F.O=C=CCc1ccccc1>>O=C=CCC1=CC(F)CC=C1,62.2 ± 0.8,19.9 ± 0.8
F.O=C=CCc1ccccc1>>O=C=CC[C@@H]1C=CC=C[C@H]1F,67.2 ± 0.8,22.0 ± 0.8
CC#CC(=C=O)CB(O)O>>CC#CC1CB(O)OC1=O,55.4 ± 0.7,-20.6 ± 0.7
CC#CC(=C=O)CB(O)O>>C/C=C1/OB(O)CC1=C=O,55.6 ± 0.7,-17.8 ± 0.7
CC#CC(=C=O)CB(O)O>>C=C=C1C(O)=C1CB(O)O,72.2 ± 0.7,46.1 ± 0.7
CC#CC(=C=O)CB(O)O>>C=C=C=C(C=O)CB(O)O,77.5 ± 0.7,3.9 ± 0.7
CC#CC(=C=O)CB(O)O>>C=CC#CCB(O)O.[C-]#[O+],80.9 ± 0.7,3.0 ± 0.7
CC(=C=O)C(=O)O.F>>CC(C(=O)F)=C(O)O,1.4 ± 0.6,-16.5 ± 0.6
CC(=C=O)C(=O)O.F>>CC(C(=O)O)C(=O)F,35.8 ± 0.6,-22.9 ± 0.6
CC(=C=O)C(=O)O.F>>CC(=C=O)C(=O)F.O,44.8 ± 0.6,6.0 ± 0.6
CC(=C=O)C(=O)O.F>>CC(F)(C=O)C(=O)O,76.1 ± 0.6,-1.8 ± 0.6
CC(=C=O)C(=O)O.F>>CF.O=C=CC(=O)O,92.5 ± 0.6,15.1 ± 0.6
COC(CCN)C(=S)C(C)C>>C=O.CC(C)/C(S)=C\CCN,45.8 ± 0.8,14.9 ± 0.8
COC(CCN)C(=S)C(C)C>>C=CN.CO/C=C(/S)C(C)C,49.9 ± 0.8,23.6 ± 0.8
COC(CCN)C(=S)C(C)C>>CO/C(CCN)=C(/S)C(C)C,58.9 ± 0.8,2.7 ± 0.8
C=NOC1=NOCSC1C>>C=NO/C(=C\C)N=O.C=S,48.8 ± 0.7,45.3 ± 0.7
O/N=C1/OCCCN1O>>O.O=NC1=NCCCO1,34.4 ± 2.1,-14.0 ± 0.6
O/N=C1/OCCCN1O>>[O-][N+](=C=NO)CCCO,65.2 ± 0.7,39.1 ± 0.7
O/N=C1/OCCCN1O>>C=CCN(O)C(=O)NO,69.5 ± 0.6,-7.0 ± 0.6
O/N=C1/OCCCN1O>>C=CCO/C(=N/O)NO,72.0 ± 0.6,13.2 ± 0.6